Calculated reactions, lowest barriers found (electronic energies, gas phase; relative to separate molecules; machine-learned potential)

Start: C=CC#CNN.CC(=C=O)CO

| product | reaction energy (kJ/mol) | barrier (kJ/mol) |
|---|---|---|
| CC1(CO)CC=C=C(NN)C1=O | -147 ± 4 | 137 ± 9 |
| C=CC1=C(NN)C(=O)C1(C)CO | -217 ± 4 | 162 ± 9 |
| C=CC#CN(N)C(=O)C(C)CO | -167 ± 4 | 177 ± 4 |